Computed reactions and their energies (electronic energies, gas phase; relative to separate molecules; products apart, ions in contact; closed-shell steps only)

From C=CC1CN1O.O=C1C=COC1

| product | reaction energy (kcal/mol) |
|---|---|
| O=C1COC(C/C=C2\CN2O)C1 | -6.8 ± 0.8 |
| ON1C[C@@H]1[C@@H]1C[C@H]2C=C(CO2)O1 | 46.8 ± 0.9 |

---

From CC(N=C=CN)OO

| product | reaction energy (kcal/mol) |
|---|---|
| C=COO.N#CCN | -2.1 ± 0.6 |
| CC(/N=C/C=[NH2+])O[O-] | 20.6 ± 2.1 |
| C/C=[O+]/[O-].N#CCN | 20.4 ± 0.6 |

---

From CC1(F)NN1F

| product | reaction energy (kcal/mol) |
|---|---|
| C/C(F)=[NH+]\[N-]F | 16.0 ± 0.4 |
| CC1(F)N=N1.F | -31.9 ± 0.4 |
| CC(F)(F)N=N | -51.4 ± 0.4 |
| CC(F)[N+]#N.[F-] | -16.2 ± 0.4 |
| CC1=NN1F.F | 17.2 ± 0.4 |
| C/C(=N\F)NF | 16.4 ± 0.4 |

---

From CCC1(C)CCC/C(=C\N)C1

| product | reaction energy (kcal/mol) |
|---|---|
| C=C(C=N)CC(C)(CC)CC | 17.9 ± 0.8 |
| C=C(CC)C/C(=C/N)CCC | 19.8 ± 0.8 |